Easiest reactions found, calculated (gas phase, no zero-point energy; products apart; closed-shell steps only; ±3 kJ/mol)

From CC(CC#N)O[N+](=O)[O-]
  CC(=O)CC#N.O=NO   energy change -89 kJ/mol, activation energy 193 kJ/mol
  C/C=C/C#N.O=[N+]([O-])O   energy change +65 kJ/mol, activation energy 195 kJ/mol
  C=CCC#N.O=[N+]([O-])O   energy change +80 kJ/mol, activation energy 207 kJ/mol